Addition, calculated (electronic energies, gas phase; relative to separate molecules; closed-shell steps only; machine-learned potential, ±3 kJ/mol)

barrier, reaction energy in kJ/mol
C/N=C/N(C)C.NO>>CNC(ON)N(C)C  138  -32
C/N=C/O.C=CC(=C)C>>C=CC(C)CN(C)C=O  141  -112
C=CO.C=NCC#N>>CC(O)C/N=C\C#N  141  -105
C=C1CC(S)C1.ClC1C=CNO1>>C[C@@]1([C@H]2C=NO[C@H]2Cl)C[C@@H](S)C1  145  -157
C/N=C/c1cccs1.N>>CN/C=C1/SC=CC1N  159  35
C=NCS(C)(=O)=O.CC(=O)O>>C=C(O)OCNCS(C)(=O)=O  167  54
C#N.C/N=C/OC(F)(F)F>>C=NC(C=N)OC(F)(F)F  169  -14
C=NCC(=O)OC.[SiH4]>>COC(=O)CN(C)[SiH3]  182  -165
C/N=C(\Cl)C#N.N/C=N\C=O>>C/N=C(\Cl)C(=N)C(N)N=C=O  189  -71
C=C1CC(S)C1.ClC1C=CNO1>>S[C@@H]1C[C@H](C[C@H]2C=C(Cl)ON2)C1  202  -91
C/C=N\C.c1ccncc1>>C=N[C@H](C)[C@@H]1CC=CC=N1  212  30
C=CC(=C)C.C=NCO>>C=CC(C)(C)OCN=C  220  -58
C/N=C\CO.C=CC(=C)OC>>C=C(OC)C(C)OC/C=N\C  221  -70
C/N=C/c1ccccc1.N>>C/N=C/C1=CCC(N)C=C1  292  79
C=NCCC#N.CBC>>CBCCNCCC#N  327  -71